Calculated relative energies of isomers, kcal/mol (electronic energies, gas phase; best shapes found; machine-learned potential, ±0.6 kcal/mol)

| isomer | energy |
|---|---|
| C[SiH](O)P(N)C#N | 0 |
| C[SiH](O)N=C=PN | 9 |
| C[SiH](O)[NH2+]P=C=[N-] | 11 |
| C[SiH]1OC(=N)P1N | 20 |

| isomer | energy |
|---|---|
| NCc1cc[nH+]cc1 | 0 |
| [NH3+]Cc1ccncc1 | 15 |
| NCC1=CC=[N+]=CC1 | 51 |
| [NH3+]Cc1c[c-][nH+]cc1 | 56 |

| isomer | energy |
|---|---|
| CS(=O)(=O)C(=O)CC(=O)O | 0 |
| C=S(=O)(O)C(=O)CC(=O)O | 43 |
| C=S1(=O)OC(O)(O)CC1=O | 53 |
| C=S1(=O)OC1(O)CC(=O)O | 63 |

| isomer | energy |
|---|---|
| CC(=S)C(F)(C=O)CO | 0 |
| C=C(S)C(F)(C=O)CO | 2 |
| C=C1S[C@H](O)[C@]1(F)CO | 3 |
| OC[C@]1(F)C(=S)C[C@@H]1O | 9 |
| C=C(S)[C@]1(F)CO[C@H]1O | 12 |

| isomer | energy |
|---|---|
| C=C1NC(=O)C(=N)C1C=N | 0 |
| N=C1C(=O)N=C2CNCC12 | 7 |
| C=C1N=C(O)C(=N)C1C=N | 11 |

| isomer | energy |
|---|---|
| C=C[C@H]1C=CC[C@@H]1C | 0 |
| C[C@H]1[C@H]2C=C[C@H](C)[C@@H]12 | 5 |
| CC1CC=CC12CC2 | 6 |
| C=C[C@H]1C[C@@H]2C[C@H]1C2 | 12 |